[R]c1ccc(N)s1: computed barriers against R (gas phase, no zero-point energy; closed-shell steps only; lowest routes found; from a machine-learned potential, ±3 kJ/mol)

R = 2-hydroxyethyl: Nc1ccc(CCO)s1 → NC(=S)C=C=CCCO

barrier, reaction energy (kJ/mol)
R = dimethylamino, 302, 102
R = amino, 327, 108
R = 2-hydroxyethyl, 373, 112
R = cyanomethyl, 383, 119
R = H, 389, 117